Calculated reactions, lowest barriers found (gas phase, electronic energies; relative to separate molecules; products apart, ions in contact; from a machine-learned potential)

reactant: O=C1C=CC(=O)N1.O=COO
product: O=C1C=CC(OC(O)OO)=N1
reaction energy: +18.5 ± 0.8 kcal/mol
barrier: 27.3 ± 0.8 kcal/mol

reactant: O=C1C=CC(=O)N1.O=COO
product: O=C1C=CC(=O)[NH+]1[O-].O=CO
reaction energy: +20.3 ± 0.8 kcal/mol
barrier: 38.4 ± 0.9 kcal/mol

reactant: O=C1C=CC(=O)N1.O=COO
product: O=C1C=CC(=O)N1C(O)OO
reaction energy: -3.1 ± 0.8 kcal/mol
barrier: 47.2 ± 0.8 kcal/mol

reactant: CN(C)CC#[O+]
product: C[N+]1(C)CC1=O
reaction energy: +0.9 ± 0.4 kcal/mol
barrier: 3.2 ± 0.4 kcal/mol

reactant: C#[N+][O-].CS(=O)(=O)CN=C=N
product: CS(=O)(=O)Cn1cnoc1=N
reaction energy: -51.5 ± 0.8 kcal/mol
barrier: 21.4 ± 0.8 kcal/mol

reactant: C#[N+][O-].CS(=O)(=O)CN=C=N
product: CS(=O)(=O)CN=C=[NH+]/C=N\[O-]
reaction energy: +26.9 ± 2.1 kcal/mol
barrier: 32.2 ± 0.9 kcal/mol

reactant: C#[N+][O-].CS(=O)(=O)CN=C=N
product: C#N.CS(=O)(=O)CN([O-])C#[NH+]
reaction energy: +16.8 ± 0.8 kcal/mol
barrier: 55.3 ± 0.8 kcal/mol

reactant: CP(C)CC#[O+]
product: CCP(C)C#[O+]
reaction energy: -0.3 ± 0.4 kcal/mol
barrier: 40.7 ± 0.4 kcal/mol

reactant: CP(C)CC#[O+]
product: C=C=[O+]P(C)C
reaction energy: +23.8 ± 0.4 kcal/mol
barrier: 46.4 ± 0.4 kcal/mol

reactant: CP(C)CC#[O+]
product: CP12(C)CC1=[O+]2
reaction energy: +38.0 ± 0.4 kcal/mol
barrier: 53.4 ± 0.4 kcal/mol

reactant: CP(C)CC#[O+]
product: C.C/P=C\C#[O+]
reaction energy: +22.0 ± 0.4 kcal/mol
barrier: 53.8 ± 0.4 kcal/mol

reactant: CC(C)CN=C=N.O=P(O)(O)O
product: CC(C)CNC(=N)OP(=O)(O)O
reaction energy: -23.4 ± 0.8 kcal/mol
barrier: 5.0 ± 0.8 kcal/mol

reactant: C=COC.CC#CC1=CC(=O)NC1=O
product: CO[C@@H]1C[C@@H]2C(=O)NC(=O)C2=C=C1C
reaction energy: -14.7 ± 1.0 kcal/mol
barrier: 29.9 ± 1.0 kcal/mol

reactant: C=COC.CC#CC1=CC(=O)NC1=O
product: CC#C[C@@]12C=C(NC1=O)O[C@H](OC)C2
reaction energy: +50.2 ± 1.0 kcal/mol
barrier: 66.8 ± 1.0 kcal/mol

reactant: O=C1C=C(O)C(=O)N1.c1c[nH]cn1
product: O=C1NC(=O)[C@@H]([C@@H]2CNC=N2)C1=O
reaction energy: -4.8 ± 0.9 kcal/mol
barrier: 32.6 ± 0.9 kcal/mol

reactant: O=C1C=C(O)C(=O)N1.c1c[nH]cn1
product: O=C1C[C@@](O)([C@H]2C=NC=N2)C(=O)N1
reaction energy: -4.8 ± 0.9 kcal/mol
barrier: 46.7 ± 0.9 kcal/mol

reactant: O=C1C=C(O)C(=O)N1.c1c[nH]cn1
product: O=C1C[C@@](O)([C@@H]2C=NC=N2)C(=O)N1
reaction energy: -3.8 ± 0.9 kcal/mol
barrier: 48.9 ± 0.9 kcal/mol

reactant: O=C1C=C(O)C(=O)N1.c1c[nH]cn1
product: O=C1NC(O)=C(O)C1c1c[nH]cn1
reaction energy: +0.4 ± 0.9 kcal/mol
barrier: 97.6 ± 0.9 kcal/mol

reactant: CBC.CS(=O)C1=CC(=O)NC1=O
product: CB(C)C1C(=O)NC(=O)C1S(C)=O
reaction energy: -39.8 ± 0.9 kcal/mol
barrier: 6.7 ± 0.9 kcal/mol

reactant: CBC.CS(=O)C1=CC(=O)NC1=O
product: C[BH-](C)C12C(=O)NC(=O)C1O[S+]2C
reaction energy: +18.3 ± 0.9 kcal/mol
barrier: 53.5 ± 0.9 kcal/mol

reactant: CBC.CS(=O)C1=CC(=O)NC1=O
product: C[BH-](C)[N+]1=C(O)C(S(C)=O)=CC1=O
reaction energy: -3.0 ± 0.9 kcal/mol
barrier: 54.9 ± 0.9 kcal/mol